Isomers, calculated energies in eV (electronic energies, gas phase; best shapes found; from a machine-learned potential, ±0.015 eV)

isomer,energy
N#CCC=[OH+],0.00
CC(=[OH+])C#N,0.14
[NH+]#CC1CO1,0.76
C=[O+]CC#N,0.85
C/[O+]=C/C#N,0.93
N#CC1C[OH+]1,1.33